Computed reactions, easiest found (gas phase, no zero-point energy; reactants and products apart; closed-shell steps only)

reaction, barrier, reaction energy (kcal/mol)
CC(ON)C1CC1>>C=CCC(C)ON  68.8 ± 2.1  -5.5 ± 0.5
CC(ON)C1CC1>>CC=C1CC1.NO  74.8 ± 0.5  28.2 ± 0.5
S=C=C1NS1.S=CC1NO1>>[NH-]C(=C=S)S/[S+]=C/C1NO1  7.6 ± 2.2  -13.9 ± 2.1
S=C=C1NS1.S=CC1NO1>>S=C=C1SN1SCC1NO1  35.8 ± 0.7  -15.2 ± 0.7
C=C=C(O)OCOC>>C=CC(=O)OCOC  33.3 ± 0.3  -43.6 ± 0.3
C=C=C(O)OCOC>>C=C=C=O.COCO  45.3 ± 0.3  9.9 ± 0.3
C=C=C(O)OCOC>>C=C(C)C(=O)O.C=O  67.9 ± 0.4  -43.6 ± 0.3
CC(=O)C1=C[C@@H](C)[C@@H]1N>>C/C=C/C(=C/N)C(C)=O  22.0 ± 0.6  -19.1 ± 0.6
CC(=O)C1=C[C@@H](C)[C@@H]1N>>C/C=C\C(=C/N)C(C)=O  41.5 ± 0.6  -15.8 ± 0.6
CC(=O)C1=C[C@@H](C)[C@@H]1N>>CC/C=C(\C=N)C(C)=O  89.1 ± 0.7  -10.8 ± 0.6
CC(=O)C1=C[C@@H](C)[C@@H]1N>>C/C(O)=C1/[C@@H](N)[C@@H]2C[C@H]12  98.2 ± 0.7  16.5 ± 0.6
CC(=O)C1=NOCCC1=S>>CC(=O)C1=NOCC=C1S  59.8 ± 0.7  -0.9 ± 0.7
CC(=O)C1=NOCCC1=S>>CC(=O)C1=N[OH+]CC=C1[S-]  61.5 ± 0.7  50.5 ± 0.7
CC(=O)C1=NOCCC1=S>>CC1(O)SC2=CCON=C21  64.3 ± 0.7  12.9 ± 0.7
CC(=O)C1=NOCCC1=S>>C=C.CC(=O)C(=C=S)N=O  65.3 ± 0.7  47.3 ± 0.7
CC(=O)C1=NOCCC1=S>>CC(=O)C1=NC(O)CC1=S  85.4 ± 2.1  -35.5 ± 0.7
CC(=O)C1=NOCCC1=S>>C=CC(=S)C(N=O)C(C)=O  86.6 ± 0.7  25.5 ± 0.7
CC(=O)C1=NOCCC1=S>>C/C(O)=C1\C(=S)CC2ON12  90.7 ± 0.8  6.0 ± 0.7
CC1(C)CSCC1F>>CC1(C)C=CSC1.F  59.6 ± 0.6  12.8 ± 0.6
CC1(C)CSCC1F>>CC1(C)CSC(F)C1  81.3 ± 0.6  0.1 ± 0.6